[1,2] hydrogen shift, calculated barrier and reaction energy (gas phase, no zero-point energy; closed-shell steps only; machine-learned potential)

(barrier, reaction energy; kcal/mol)
BC=O>>[BH3-]C#[O+]  3.8 ± 0.2  -25.5 ± 0.3
CBC1=CCN1>>C/[BH-]=C1\CC=[NH+]1  40.4 ± 0.4  12.0 ± 0.4
N=C1P/C(=C/S)CS1>>N=C1[P-]C(C=[SH+])CS1  45.4 ± 2.1  40.9 ± 2.1
C#CC/C=C(/[O-])F>>[CH-]=C/C=C/C(=O)F  45.9 ± 0.5  8.2 ± 0.5
CC(CCCN)(NO)NO>>CC(CCCN)(NO)[NH2+][O-]  51.6 ± 0.7  19.3 ± 0.7
C=C1CN=NC1=O>>C=C1C=[NH+]N=C1[O-]  53.9 ± 0.5  1.2 ± 0.5
BrC1N=NCO1>>BrC1[N-][NH+]=CO1  57.2 ± 0.5  12.8 ± 0.4
C=CC(N)C#CP>>C=C/C(N)=C/C#[PH2]  57.7 ± 0.5  20.0 ± 0.5
C#CC(F)C#C[SiH2]C=C=O>>C#CC(F)C#C[SiH-]CC#[O+]  68.4 ± 0.7  38.7 ± 0.7
F[SiH]1NCNN1>>F[Si-]1NCN[NH2+]1  69.0 ± 0.4  29.6 ± 0.4
C1C[C@@H]2CO[C@H]1CS2>>C1CC2C[OH+][C-]1CS2  86.1 ± 0.6  78.9 ± 0.6
BOC(F)(F)N/C=N/O>>BOC(F)(F)[NH2+]/[C-]=N/O  88.4 ± 0.6  56.3 ± 0.6